Calculated relative energies of isomers, kJ/mol (gas phase, no zero-point energy; best shapes found; ±2 kJ/mol)

isomer,energy
CCN(C)C(C)=S,0
C=C(S)CCNC,75
CN1CCC1(C)S,84
C[NH+]1CCC1(C)[S-],141

---

isomer,energy
C=C(C=O)C(C)/N=C/F,0
C=C=COC(F)/N=C\C,149
C=C=COC(F)N[C]C,279

---

isomer,energy
C=C/C(C)=C(\C)[SiH2]C,0
C=CC(C)C(=C)[SiH2]C,19
C=C([SiH2]C)C1(C)CC1,34
C=C=C(C)CC[SiH2]C,55

---

isomer,energy
NCC(=O)C(F)(Br)C(=O)Cl,0
NCC(=O)O/C(Cl)=C(/F)Br,42
N/C=C(/O)O/C(Cl)=C(/F)Br,143
NCC1=[O+][C-](Cl)C(F)(Br)O1,226

---

isomer,energy
C[C@H]1[C@@H]2CCCOP12,0
CCC/C=C(/C)P=O,2
CC1=CCCCOP1,17
C=C/C(C)=P\OCC,54
C=CC/C=C(/C)PO,59
CC(=P)CCCC=O,86
C=COPC(C)C=C,100

---

isomer,energy
CC1CC(=N)NN=CO1,0
CC(CC#N)O/C=N/N,15
C[C@H]1CC(=N)[C@@H](N=N)O1,56
CC(CC#N)OCN=N,67